Calculated reaction energies (gas phase, no zero-point energy; products apart, ions in contact; closed-shell steps only; from a machine-learned potential)

Reactions of N#CCC(=N)OCCF
→ C=CF.N#CCC(N)=O: energy change 0.3 ± 0.6 kcal/mol
→ C=C=N.N#COCCF: energy change 51.9 ± 0.6 kcal/mol
→ C=COC(=N)CC#N.F: energy change 12.7 ± 0.6 kcal/mol
→ C=CF.N#CCC(=N)O: energy change 12.6 ± 0.6 kcal/mol
→ N=C1CC(OCCF)=N1: energy change 19.6 ± 0.6 kcal/mol
→ CC#N.N#COCCF: energy change 24.0 ± 0.6 kcal/mol

Reactions of CC(=N)OCBr
→ Br.C=O.CC#N: energy change 24.9 ± 0.5 kcal/mol
→ CC#N.OCBr: energy change 8.6 ± 0.4 kcal/mol
→ CC(=O)NCBr: energy change -17.6 ± 0.4 kcal/mol
→ C[C@@]1(N)O[C@@H]1Br: energy change 13.8 ± 0.4 kcal/mol
→ C[C]N.O=CBr: energy change 51.4 ± 0.4 kcal/mol
→ Br.N=C1CCO1: energy change 21.2 ± 0.4 kcal/mol
→ C=O.CC#[NH+].[Br-]: energy change 93.8 ± 2.0 kcal/mol

Reactions of CC(=O)OCOC(=N)CC(C)C
→ C=C(N)OCOC(C)=O.C=CC: energy change 37.6 ± 0.8 kcal/mol
→ CC(=O)OCO.CC(C)C=C=N: energy change 33.6 ± 0.8 kcal/mol
→ C=C(O)OCOC(=N)CC(C)C: energy change 28.7 ± 0.8 kcal/mol

Reactions of CN(C)CC(=N)OCc1ccco1
→ CN(C)CC#N.OCc1ccco1: energy change 12.8 ± 0.9 kcal/mol
→ C=C(N)OCc1ccco1.C=NC: energy change 26.7 ± 0.9 kcal/mol